Partners for CC(=O)OC(=O)CC(F)(F)F: lowest computed barriers found (gas phase, no zero-point energy; reactants and products apart; ±0.9 kcal/mol)

| partner | products | barrier (kcal/mol) | reaction energy (kcal/mol) |
|---|---|---|---|
| formonitrile oxide | CC(=O)OC1(CC(F)(F)F)OC=NO1 | 15.6 | -32.6 |
| hydroxylamine | CC(=O)O.NOC(=O)CC(F)(F)F | 26.9 | -14.1 |
| 1,3-butadiene | CC(=O)OC1(CC(F)(F)F)CC=CCO1 | 27.9 | -18.3 |
| imidazole | CC(=O)O[C@@]1(CC(F)(F)F)O[C@@H]2N=C[C@H]1N2 | 30.4 | 15.9 |
| ethanol | CCOC(C)(O)OC(=O)CC(F)(F)F | 35.3 | -11.7 |
| methanethiol | CSC(O)(CC(F)(F)F)OC(C)=O | 38.4 | -9.2 |
| hydrogen cyanide | CC(=O)O/C(=C/C(F)(F)F)OC=N | 41.5 | 14.3 |
| phosphine | CC(=O)OC(O)(P)CC(F)(F)F | 44.5 | -8.0 |